Isomers, calculated energies in kcal/mol (gas phase, no zero-point energy; best shapes found; machine-learned potential)

isomer,energy
C=C1C(=O)SC=C1N,0.0
C=C1C(=N)CSC1=O,0.4 ± 0.6
C=C(C#N)C(=O)SC,4.5 ± 0.6
C=CC(=O)SCC#N,7.5 ± 0.6
CC(=C=O)C(=N)C=S,24.0 ± 0.6
O=C1SCC2=C1CN2,25.9 ± 0.6
C=C(C=O)C(=N)C=S,30.2 ± 0.6

isomer,energy
C=C(C)C(=C)C(=O)O,0.0
C=C1COC(O)=C1C,11.3 ± 0.3
CC(C(=O)O)=C1CC1,14.9 ± 0.3
CC(C1=CC1)=C(O)O,48.5 ± 0.3

isomer,energy
O=CC(Br)C[O-],0.0
O=COC[CH-]Br,12.2 ± 0.4
O=[C-]C(Br)CO,19.9 ± 0.4

isomer,energy
Cc1[nH]cc(CF)c1C,0.0
CC1=NCC(CF)=C1C,10.4 ± 0.6
CC1=C(C)C(CF)C=N1,14.9 ± 0.6

isomer,energy
[SiH3]NB/C(Br)=C\C1=NCC=C1,0.0
[SiH3]NBC(Br)=C=C1C=CCN1,18.3 ± 0.8
[SiH3]/N=[BH-]/C(Br)=C/C1=[NH+]CC=C1,41.5 ± 0.8
C=CC1C(=N)/C1=C(\Br)BN[SiH3],47.5 ± 0.8

isomer,energy
COC(C=N)(C=O)CS,0.0
CO/C(=C\O)C/C=N\S,10.2 ± 0.6
CO/C(=C/O)C/C=N/S,11.2 ± 0.6
COC(/C=C/NS)=C/O,14.6 ± 0.6
CO[C@]1(C=O)C[C@@H]1NS,16.7 ± 0.6

isomer,energy
CC(S)C(C)(C)C#N,0.0
CC(C)C(C)(S)C#N,2.7 ± 0.6
CC1(C)C(=N)CC1S,20.1 ± 0.6
C[C@H](S)[C@]1(C)CC1=N,37.1 ± 0.6
CC1SN[C]C1(C)C,41.9 ± 0.6

isomer,energy
C=C(OC)C(=C)C(C)C,0.0
C=C(OC)[C@]1(C)C[C@@H]1C,5.5 ± 0.4
COC1=C(C(C)C)CC1,8.2 ± 0.4

isomer,energy
O=CC(/N=C(\O)F)=C(\O)N=O,0.0
O=NC(=O)/C(CO)=N/C(=O)F,7.6 ± 2.1
O=NC(=O)C(=C\O)/N=C(\O)F,8.1 ± 2.1

isomer,energy
CC(=O)C(C)C=C=O,0.0
C[C@H]1C(=C=O)[C@@]1(C)O,28.0 ± 0.3
CC(=O)C(C)C#CO,30.6 ± 0.3
CC1=C=C(O)OC1C,35.5 ± 0.3
C=C(O)C(C)C#CO,42.3 ± 0.3